Isomers, calculated energies in kcal/mol (gas phase, no zero-point energy; best shapes found; machine-learned potential, ±0.6 kcal/mol)

C=C1CN(C)C(C)(C)C1 < C=C(CC)C/C(C)=N/C < CN1C[C@]2(C)C[C@@]1(C)C2 < C=C(C)CC(=C)CNC < C=C1[CH-]C(C)(C)[NH+](C)C1
0.0, 5.1, 9.7, 14.4, 53.3

C[C@@H]1C[C@@H](C)C1=N < C[C@@H]1[C@H]2[C@@H](C)[C@]21N < C/C=C\C(C)[C]N
0.0, 28.9, 35.8

C=CC(C)C(=C)NC=N < C=CC(C)/C(C)=N/C=N < C=CC(C)/C(C)=N\C=N < C=C[C@@H](C)[C@@]1(C)N=CN1
0.0, 1.4, 2.5, 11.6

C=C1CCCC1(O)CC < C=CC(=O)C(C)(C)CC < C=CC(O)(CC)C(=C)C < C=CC1(CC)OC1(C)C
0.0, 2.7, 17.4, 22.2

CN1OC(O)CN=C1Cl < CN(O)/C(Cl)=N\CC=O < CN([O-])/C(Cl)=[NH+]\CC=O < CN(O)/C(Cl)=N\C=C\O
0.0, 12.2, 12.4, 17.0

CN[C@@H]1C[C@@H](F)[C@@H](Cl)C1 < C/N=C/C[C@@H](F)[C@H](C)Cl < CN/C=C/[C@@H](F)[C@H](C)Cl < CN/C=C\[C@@H](F)[C@H](C)Cl
0.0, 6.6, 8.4, 10.2

CCOC(=O)/C=C\C(C)=O < C=C(O)/C=C\C(=O)OCC < C=C1C=CC(O)(OCC)O1
0.0, 2.8, 13.4

C=C(C)C(=N)NC=O < CC1COC=NC1=N < C=C(C)C(=N)/N=C\O < CCCO/C=N\C#N < C=NC(=N)C(C)C=O < N[C@@]12C[C@@H]1COC=N2 < C=CCOCN=C=N
0.0, 2.6, 4.8, 16.2, 20.5, 21.6, 36.8

C=C(C)C(=C=NC)CN < C=C(C)C#CN(C)CN < C=NC1=C(CN)C1(C)C
0.0, 15.8, 28.7

C/C(=C/PN)CF < CC(CF)C(=N)P < C[C@@H](CF)[C@H]1NP1 < CC(/C=[NH+]\[PH-])CF
0.0, 6.5, 9.4, 20.6